Isomers by computed energy, kcal/mol (electronic energies, gas phase; best shapes found; ±0.6 kcal/mol)

CC(=O)OC(CCF)C(=O)O < C[C@@]1(O)OC(=O)[C@@H](CCF)O1 < CC(=O)OC(=O)C(O)CCF < CC(=O)OC(CCF)=C(O)O
0, 8, 14, 24

CO/C(C)=C(\C)C=N < C=CC(C)(C=N)OC < C=C1[C@@H](N)[C@@]1(C)OC
0, 8, 30

COCC(C)OC(C)=O ≈ COC(C)COC(C)=O < C=C(O)OC(C)COC
0, 0, 29

FC(=C=S)C#CCBr < FSC#CC#CCBr < C=C=C(Br)C#CSF < FSC=C=C=C=CBr < FC1=C(C#CCBr)S1
0, 12, 17, 20, 24

O=COCCCO < OC1OCCCO1 < O=CC(O)CCO
0, 6, 11

CC(=O)O[SiH2]CCS < C[C@@H]1O[SiH2][C@@H](CS)O1 ≈ CC(=O)OCCS[SiH3] < CC(=O)OC([SiH3])CS < CC(=O)SCC(O)[SiH3] < C[C@@]1(O)O[C@@H]([SiH3])CS1 < C=C(O)OC([SiH3])CS
0, 24, 24, 41, 46, 48, 71

C=C1CC[C@@H](O)[C@]1(C)N < C=C(CC)C(C)(N)C=O < C=CCCC(O)C(C)=N < C=C(CCC=O)C(C)N
0, 7, 8, 9

CC/C=C/CCC(N)=O < CCCC1CCC(=N)O1 < CC[C@H]1C(N)=CC[C@H]1O ≈ CC[C@@H]1C=CC[C@]1(N)O < CC[C@H]1OC(=N)[C@@H]1CC < CC/C=C(\N)CCC=O < CC[C@@H]1[C@H]2CC[C@]1(N)O2
0, 4, 10, 10, 17, 18, 24

C=C/C=C\C(=C)SCC < CCS/C(C)=C1\C=CC1 < C=CC=C=C(C)SCC < C=C(SCC)C1=CC1C
0, 7, 9, 30

CC1=CC=CP(C)C1 < CC1=CP(C)CC=C1 ≈ C=C1C=CCP(C)C1 < CC1(C)C=CC=PC1 < C[C@@H]1C=C[C@H]2CP2C1 < CP1C=C[C@@H]2C[C@@H]2C1 < C=C(C)/C=C\C=P/C < CC1C=CC=P(C)=C1 < CC1=CCC=P(C)=C1
0, 1, 1, 5, 7, 13, 24, 40, 41